Calculated reactions, lowest barriers found (electronic energies, gas phase; relative to separate molecules; ±0.8 kcal/mol)

reaction, barrier, reaction energy (kcal/mol)
CC1=C(N)SC1.N=NC(N)N -> C=C1CSC1(N)N(N)C(N)N | 32 | -18
CC1=C(N)SC1.N=NC(N)N -> C=C1CSC1(N)NNC(N)N | 36 | -15